Isomers, calculated energies in kJ/mol (gas phase, no zero-point energy; best shapes found)

CC(=O)NC(F)COB(F)F < CC(=O)NC1C[O+]1[B-](F)(F)F < C/C(O)=N\C1C[O+]1[B-](F)(F)F
0, 47 ± 3, 91 ± 3

C[C@@H]1CSN[C@@H](P)O1 < CC(O)CS/N=C\P < CC(O)CS/N=C/P < CC(O)CSNC=P
0, 11 ± 2, 18 ± 2, 20 ± 2

CP1CC(CN)ON1 < CP1CC(N)CON1 < C/P=N\OC(C)CN
0, 6 ± 2, 67 ± 2

O=CC1(CCO)CCC1 < O=CCC1(CO)CCC1 < C1CC2(C1)CCOOC2 < C=CC1(COO)CCC1
0, 4 ± 2, 221 ± 2, 290 ± 2